Lowest calculated barriers found (electronic energies, gas phase; products apart; closed-shell steps only)

Start: C=C(C)O[C@@]1(CCC)C[C@@H]1C
- C=C(CCC)C(C)CC(C)=O: barrier 235 ± 2 kJ/mol, ΔE = -100 ± 2 kJ/mol
- C=C=C.CCC[C@]1(O)C[C@@H]1C: barrier 355 ± 2 kJ/mol, ΔE = +148 ± 2 kJ/mol
Start: CO[C@@](C)(O)[C@](C)(O)CC[SiH3]
- CC(=O)C(C)(O)CC[SiH3].CO: barrier 193 ± 3 kJ/mol, ΔE = +49 ± 3 kJ/mol  (loss of methanol)
- C=C(CC[SiH3])C(C)(O)OC.O: barrier 298 ± 3 kJ/mol, ΔE = +79 ± 3 kJ/mol  (loss of water)
- COC(C)(O)/C(C)=C/C[SiH3].O: barrier 327 ± 3 kJ/mol, ΔE = +69 ± 3 kJ/mol  (loss of water)
- C.COC(=O)C(C)(O)CC[SiH3]: barrier 351 ± 3 kJ/mol, ΔE = -8 ± 3 kJ/mol  (loss of methane)
- CC(O)CC[SiH3].COC(C)=O: barrier 356 ± 3 kJ/mol, ΔE = +10 ± 3 kJ/mol
- CC(=O)CC[SiH3].COC(C)O: barrier 395 ± 3 kJ/mol, ΔE = +60 ± 3 kJ/mol
Start: C=C(C)c1ccc(CCl)s1
- CC1=C2SC(CCl)=CC2C1: barrier 241 ± 3 kJ/mol, ΔE = +154 ± 3 kJ/mol  (ring closure (ring of 4))
- C=C(C)/C(S)=C/C=C=CCl: barrier 408 ± 3 kJ/mol, ΔE = +215 ± 3 kJ/mol
- CC12CC3(CCl)C=C[C-]1[S+]32: barrier 439 ± 3 kJ/mol, ΔE = +318 ± 3 kJ/mol
- C=C(C)C(=S)C=C=CCCl: barrier 441 ± 3 kJ/mol, ΔE = +199 ± 3 kJ/mol
Start: CCc1ccc(NC(C)=O)s1
- CCc1ccc(/N=C(/C)[O-])[sH+]1: barrier 347 ± 3 kJ/mol, ΔE = +256 ± 3 kJ/mol  ([1,3] hydrogen shift)
- C.CCc1ccc(N=C=O)s1: barrier 353 ± 3 kJ/mol, ΔE = +67 ± 3 kJ/mol  (loss of methane)
- C/C=C1/C=CC(NC(C)=O)S1: barrier 375 ± 3 kJ/mol, ΔE = +52 ± 3 kJ/mol  ([1,5] hydrogen shift)
Start: Oc1cccs1
- O=C1CC=CS1: barrier 278 ± 2 kJ/mol, ΔE = -18 ± 2 kJ/mol  ([1,3] hydrogen shift)
- O=C=C/C=C\S: barrier 304 ± 2 kJ/mol, ΔE = +97 ± 2 kJ/mol
- OC=C=CC=S: barrier 324 ± 2 kJ/mol, ΔE = +189 ± 2 kJ/mol
- O=C1C=CCS1: barrier 436 ± 2 kJ/mol, ΔE = -32 ± 2 kJ/mol  ([1,5] hydrogen shift)
- O=C=CCC=S: barrier 464 ± 2 kJ/mol, ΔE = +114 ± 2 kJ/mol
Start: NCc1ccc(CCO)s1
- C=Cc1ccc(CN)s1.O: barrier 294 ± 3 kJ/mol, ΔE = +40 ± 3 kJ/mol  (loss of water)
- C=C1C=CC(CN)S1.C=O: barrier 326 ± 3 kJ/mol, ΔE = +149 ± 3 kJ/mol  (loss of formaldehyde)
- NCC1=C[C@@H]2OCC[C@H]2S1: barrier 333 ± 9 kJ/mol, ΔE = +94 ± 3 kJ/mol
- C=N.OCCc1cccs1: barrier 371 ± 3 kJ/mol, ΔE = +95 ± 3 kJ/mol
- C=O.Cc1ccc(CN)s1: barrier 389 ± 3 kJ/mol, ΔE = +81 ± 3 kJ/mol  (loss of formaldehyde)
Start: NC(=O)c1ccc(-c2cccs2)s1
- N=C(O)c1ccc(-c2cccs2)s1: barrier 190 ± 4 kJ/mol, ΔE = +48 ± 4 kJ/mol  ([1,3] hydrogen shift)
- N=C=O.c1csc(-c2cccs2)c1: barrier 303 ± 4 kJ/mol, ΔE = +76 ± 4 kJ/mol  (loss of isocyanic acid)
Start: O=C(O)c1cccs1
- O=C1OC12CC=CS2: barrier 282 ± 2 kJ/mol, ΔE = +201 ± 2 kJ/mol
- O=C=O.c1ccsc1: barrier 285 ± 2 kJ/mol, ΔE = -11 ± 2 kJ/mol  (loss of carbon dioxide)
- O=C1[C@@H]2C=CS[C@]12O: barrier 422 ± 2 kJ/mol, ΔE = +290 ± 2 kJ/mol
- O=C(O)C=C=CC=S: barrier 462 ± 2 kJ/mol, ΔE = +204 ± 2 kJ/mol
- C=C=CC(=S)C(=O)O: barrier 476 ± 2 kJ/mol, ΔE = +221 ± 2 kJ/mol